Computed reactions, easiest found (gas phase, no zero-point energy; products apart; ±0.6 kcal/mol)

Start: CC(OC=N)C(=O)CO
* C/C(OC=N)=C(/O)CO, barrier 39 kcal/mol, ΔE = 12 kcal/mol
* CC(OC=N)/C(O)=C\O, barrier 68 kcal/mol, ΔE = 8 kcal/mol
* CC(O)C(=O)CO.[C-]#[NH+], barrier 82 kcal/mol, ΔE = 27 kcal/mol
* C=O.CC(C=O)OC=N, barrier 108 kcal/mol, ΔE = 26 kcal/mol

* * *

Start: C=C=CC(=S)CCC
* C#C/C=C(\S)CCC, barrier 34 kcal/mol, ΔE = 3 kcal/mol
* C=C/C=C1/SC1CC, barrier 51 kcal/mol, ΔE = -5 kcal/mol
* C=C=C=C(S)CCC, barrier 57 kcal/mol, ΔE = 13 kcal/mol